Loss of hydrogen fluoride, calculated (gas phase, no zero-point energy; products apart; closed-shell steps only)

(reaction energy, barrier; eV)
CCCC(N)OF | CCCC(N)=O.F | -3.83 ± 0.02 | 1.79 ± 0.09
C=CCOC(F)(CC)CC | C=CCO/C(=C/C)CC.F | +0.84 ± 0.03 | 2.35 ± 0.03
CC(F)(CN)CF | C=C(CN)CF.F | +0.79 ± 0.02 | 2.57 ± 0.02
FC=C=C1CCN1NBr | C#CC1=CCN1NBr.F | +0.67 ± 0.03 | 2.69 ± 0.03
CCC(O)C(=O)F | CCC(O)=C=O.F | +1.77 ± 0.02 | 2.89 ± 0.02
C=C[C@](Cl)([C@H](C)F)[C@H](C)Cl | C=CC(Cl)(C=C)C(C)Cl.F | +0.78 ± 0.03 | 2.96 ± 0.03